Reactions found by calculation (gas phase, no zero-point energy; reactants and products apart; from a machine-learned potential, ±2 kJ/mol)

C[S:1]CCBr.[O-][N+]#[CH:2] → C[S+:1](CCBr)/[CH:2]=N\[O-] (addition): formed S1–C2; barrier 72 kJ/mol; ΔE 28 kJ/mol

C#[N+:2][O-:3].C[S:1]CCBr → C#[N:2].C[S:1](CCBr)=[O:3] (substitution at oxygen): broken N2–O3; formed S1–O3; barrier 203 kJ/mol; ΔE -149 kJ/mol

CSCCBr.[N+](#[CH:1])[O-:2] → CSCCBr.[N+](#[C-:1])[OH:2] (hydrogen shift, carried by another molecule): broken C1–H3; formed O2–H3; barrier 278 kJ/mol; ΔE 61 kJ/mol